Loss of propene, calculated (electronic energies, gas phase; products apart; closed-shell steps only; from a machine-learned potential)

barrier, reaction energy in kcal/mol
C#CCC(=O)NCCC=C>>C#CCC(=O)N=C.C=CC  57.5 ± 0.7  35.6 ± 0.7
C=CCCNC(=O)CC#CC>>C=CC.C=NC(=O)CC#CC  57.9 ± 0.8  35.8 ± 0.8
C=CCC(=O)NC>>C=CC.CN=C=O  58.4 ± 0.5  17.9 ± 0.5
CCCNC(=O)CS>>C=CC.N=C(O)CS  64.4 ± 0.6  31.8 ± 0.6
CCCNC(=O)CP(=O)(O)O>>C=CC.N=C(O)CP(=O)(O)O  72.0 ± 0.8  36.2 ± 0.8
CC(CCl)C(N)=S>>C=CC.NC(=S)Cl  77.7 ± 2.1  28.2 ± 0.5
CC(C)C(=O)C(C)C>>C=CC.CC(C)C=O  82.8 ± 0.3  30.4 ± 0.3
CCCNC(C)=O>>C=CC.CC(N)=O  87.5 ± 0.5  19.7 ± 0.5
C=CCC(=O)NCS(C)(=O)=O>>C=CC.CS(=O)(=O)CN=C=O  88.0 ± 0.8  21.2 ± 0.8
BNC[C@H](OC)[C@@H](O)C(=C)C>>BNCC(C=O)OC.C=CC  93.6 ± 0.8  18.2 ± 0.8
C=C(C)CNC(=O)CC>>C=CC.C=NC(=O)CC  99.2 ± 0.6  34.9 ± 0.6
C=CCCNC(=O)CN(C)C>>C=CC.C=NC(=O)CN(C)C  104.0 ± 0.8  36.4 ± 0.8